Calculated barriers (gas phase, electronic energies; closed-shell steps only)

Start: O=[N+]([O-])C1C=COC=C1

| product | barrier (kJ/mol) |
|---|---|
| O=NOC1C=CC=CO1 | 126 ± 3 |
| O=NOC1C=COC=C1 | 164 ± 3 |
| O=NOC1C=C[CH-][O+]=C1 | 169 ± 3 |
| C1=CC=COC=1.O=NO | 191 ± 3 |

* * *

Start: OB(O)C1C=COC=C1

| product | barrier (kJ/mol) |
|---|---|
| OB(O)C1C=CC=CO1 | 241 ± 3 |
| OB(O)[C@@H]1C=C[C@H]2O[C@H]21 | 248 ± 3 |
| OB1O[C@@H]2C[C@H]1C=CO2 | 262 ± 3 |
| C#C.O=C/C=C\B(O)O | 281 ± 3 |
| OB(O)C1=C[C@@H]2O[C@@H]2C1 | 294 ± 9 |
| C#C.O=C/C=C/B(O)O | 299 ± 3 |

* * *

Start: O=C(O)CC1C=COC=C1

| product | barrier (kJ/mol) |
|---|---|
| C=C(O)OC1C=CC=CO1 | 214 ± 2 |
| O=C1C[C@@H]2C=CO[C@@H](C2)O1 | 249 ± 2 |
| O=C1C[C@@H]2C=COC[C@@H]2O1 | 300 ± 2 |
| C1=CC=COC=1.C=C(O)O | 320 ± 2 |
| CC1C=COC=C1.O=C=O | 328 ± 2 |
| O=C1C[C@@H]2C=COC[C@H]2O1 | 359 ± 2 |
| C=C/C(=C\C=O)CC(=O)O | 444 ± 2 |

* * *

Start: CSC1C=COC=C1

| product | barrier (kJ/mol) |
|---|---|
| CSC1C=CC=CO1 | 176 ± 2 |
| C1=CCOC=C1.C=S | 196 ± 2 |
| CSC1=C[C@@H]2O[C@@H]2C1 | 336 ± 2 |
| C#C.CS/C=C\C=O | 340 ± 2 |
| C=C/C(=C\C=O)SC | 436 ± 2 |

* * *

Start: CS(=O)(=O)C1C=COC=C1

| product | barrier (kJ/mol) |
|---|---|
| CS(=O)(O)=c1ccocc1 | 262 ± 3 |
| C=S1(=O)OC2CC1C=CO2 | 306 ± 9 |
| CS(=O)(=O)C1=C[C@@H]2O[C@@H]2C1 | 348 ± 3 |
| CS1(=O)=C/C=C\O/C=C\O1 | 409 ± 3 |

* * *

Start: OCC1C=COC=C1

| product | barrier (kJ/mol) |
|---|---|
| C1=CCOC=C1.C=O | 226 ± 1 |
| C1=C[C@@H]2CO[C@@H](C2)O1 | 304 ± 1 |
| C#C.O=C/C=C\CO | 311 ± 1 |
| C1=C[C@@H]2CO[C@@H]2CO1 | 330 ± 2 |
| C1=COC=CC1.C=O | 381 ± 1 |
| C=C/C(=C\C=O)CO | 437 ± 1 |